Lowest calculated barriers found (gas phase, electronic energies; relative to separate molecules; products apart, ions in contact; closed-shell steps only; from a machine-learned potential)

# CC[C@@H]1S[C@@H](C)[C@@H]1C

| product | barrier (kcal/mol) | reaction energy (kcal/mol) | kind |
|---|---|---|---|
| C/C=C/[C@@H](C)[C@H](C)S | 62.1 ± 2.1 | 4.4 ± 0.6 |  |

---

# C[C@@H](O)[C@]1(C=O)OC=CCO1

| product | barrier (kcal/mol) | reaction energy (kcal/mol) | kind |
|---|---|---|---|
| C=CC=O.CC(O)C(=O)C=O | 31.9 ± 0.5 | 13.7 ± 0.5 | retro-[4+2] cycloaddition |
| C[C@H]1O[C@H](O)[C@]12OC=CCO2 | 54.0 ± 0.5 | 7.9 ± 0.5 |  |
| C[C@@H](O)[C@]12OC[C@H](CO1)C2=O | 61.8 ± 0.5 | -5.8 ± 0.5 |  |
| C/C(O)=C(\C=O)O/C=C\CO | 77.6 ± 0.5 | 14.8 ± 0.5 |  |
| CC(O)C(=C=O)OC/C=C\O | 86.5 ± 0.5 | 26.5 ± 0.5 |  |

---

# CC1(O)ON1P.SC1CCCS1

| product | barrier (kcal/mol) | reaction energy (kcal/mol) | kind |
|---|---|---|---|
| CC([O-])(O)NP.[SH+]=C1CCCS1 | 39.2 ± 2.2 | 15.0 ± 2.2 |  |

---

# C=C(S)C(O)O

| product | barrier (kcal/mol) | reaction energy (kcal/mol) | kind |
|---|---|---|---|
| C=C1SC1O.O | 40.5 ± 0.4 | 24.4 ± 0.4 | loss of water |
| C=C(S)C=O.O | 44.1 ± 0.4 | 6.3 ± 0.4 | loss of water |
| C[C@@]1(S)O[C@@H]1O | 55.1 ± 0.4 | 10.3 ± 0.4 |  |
| CC(S)C(=O)O | 58.8 ± 0.4 | -26.1 ± 0.4 |  |
| CC(=S)C(O)O | 60.3 ± 0.4 | -3.3 ± 0.4 | [1,3] hydrogen shift |
| C=CS.O=CO | 78.9 ± 0.4 | 3.3 ± 0.4 | loss of formic acid |
| C=C(O)C=O.S | 86.9 ± 0.4 | 9.5 ± 0.4 | loss of hydrogen sulfide |